Retro-[2+2] cycloaddition, calculated (electronic energies, gas phase; products apart; closed-shell steps only)

(barrier, reaction energy; kcal/mol)
C=C1CSC1(N)NC → C=C=C.CNC(N)=S: 65.1 ± 0.6, 12.9 ± 0.6
CCN(C)C1(F)CNC1 → C=C(F)N(C)CC.C=N: 65.0 ± 2.1, 13.6 ± 0.6
NO/C=C\NC1CCS1 → C=C.NO/C=C\NC=S: 56.5 ± 0.7, 11.9 ± 0.7
C[SiH2]C1(O)CCS1 → C=C.C[SiH2]C(O)=S: 58.1 ± 2.1, 14.7 ± 0.5
N#CC1=C(Br)NC1=O → N#CC#CBr.N=C=O: 54.6 ± 0.6, 14.1 ± 0.6
N[C@]1(C=O)ON[C@H]1[SiH3] → N/C(C=O)=C/[SiH3].N=O: 45.1 ± 0.6, 14.1 ± 0.6
FC1=COC1(Cl)Cl → C#CF.O=C(Cl)Cl: 71.5 ± 0.5, 11.6 ± 0.5
C[C@H]1N(C)C[C@@]1(C)OCCCl → C/C=C(/C)OCCCl.C=NC: 63.5 ± 2.1, 14.7 ± 0.8
O=C1CC(Br)C1 → C=C=O.C=CBr: 53.0 ± 0.5, 26.1 ± 0.4
C=C[C@]1(CCC)CO[C@H]1CC → C=CC(=C)CCC.CCC=O: 62.4 ± 0.4, 0.7 ± 0.4